Isomers by computed energy, kcal/mol (gas phase, electronic energies; best shapes found; ±0.7 kcal/mol)

isomer,energy
CSC(=S)C#CC1CCC1,0.0
CSC(S)=C=C=C1CCC1,14.1
CSC(S)=C=C1[C@@H]2CC[C@H]12,27.5